Calculated relative energies of isomers, kcal/mol (electronic energies, gas phase; best shapes found; from a machine-learned potential)

CC1=C(C#N)C(C)(C)CCO1 < C/C=C(\C#N)C(C)(C)CC=O < C=C=C(C#N)C(C)(C)CCO
0, 12 ± 1, 38 ± 1

---

CCC(F)(Cl)CNC < CNCC(C)(Cl)CF < CNC[C@@H](F)[C@H](C)Cl
0, 2 ± 1, 4 ± 1

---

CCC(NC)C(=O)O[SiH2]N < CC[C@@H](NC)[C@@H]1ON[SiH2]O1 < CCC(NC)C(=O)ON[SiH3]
0, 67 ± 1, 85 ± 1

---

OCCC(O)=[OH+] < O=C(O)CC[OH2+] < CC[OH+]C(=O)O
0, 15 ± 1, 24 ± 1

---

F[C@@]12CC[C@@H](CCN1)C2 < CC1CCN=C(CF)C1 < FC[C@]12C[C@H](CCN1)C2 < C=CCCNC(=C)CF ≈ C=N[C@]1(CF)C[C@H](C)C1 < F[CH-][C@]12C[C@H](CC[NH2+]1)C2
0, 11 ± 1, 28 ± 1, 37 ± 1, 37 ± 1, 95 ± 1

---

CC1=C(C)C1C(=S)C#N < CC(=S)C1(C)C=C1C#N < CC1=C(C)C1C#CN=S
0, 6 ± 2, 60 ± 2

---

C/C(O)=C(/O)C(=O)CF < CC(O)C(=O)/C(O)=C/F < C/C(O)=C(O)/C(O)=C/F ≈ C[C@@]1(O)C(=O)[C@@H](O)[C@@H]1F < O=C1[C@@H](O)C[C@@]1(O)CF < C[C@@H]1O[C@]1(O)/C(O)=C/F < C[C@@H](O)/C(O)=C1/O[C@@H]1F
0, 4 ± 1, 12 ± 1, 12 ± 1, 14 ± 1, 24 ± 1, 37 ± 1

---

NC1CPCO1 < CPCOC=N < N=CCPCO
0, 7 ± 1, 13 ± 1

---

CSC(=O)[C@@H](C)[C@H](C)F < CC(F)C(C)(C)C(O)=S < CS/C(O)=C(/C)C(C)F
0, 3 ± 1, 19 ± 1

---

C/C=N/CC#CN < C/C=N/C=C\[C]N < C/C=[NH+]/CC#C[NH-]
0, 8 ± 1, 38 ± 1